Loss of hydrogen sulfide: 10 computed examples (gas phase, no zero-point energy; products apart; closed-shell steps only)

barrier, reaction energy in kJ/mol
CSC(=C=S)C(N)(O)S | CSC(=C=S)C(=N)O.S | 141 ± 3 | 23 ± 3
CN[C@@H](S)[C@]12CC[C@H]1C2 | C/N=C/[C@]12CC[C@H]1C2.S | 146 ± 3 | 72 ± 3
CCC#CC(N)S | CC=C=C=CN.S | 219 ± 2 | 95 ± 2
NCC(S)=C=C(P)CO | NCC#CC(=P)CO.S | 224 ± 3 | 87 ± 3
O=C1CCCC1(S)Cl | O=C1CCC=C1Cl.S | 268 ± 9 | 67 ± 2
CC[C@]1(S)C[C@H](C)C1 | CC=C1CC(C)C1.S | 284 ± 2 | 94 ± 2
CC[C@]1(S)C[C@H](C)C1 | CCC1=CC(C)C1.S | 293 ± 2 | 102 ± 2
CP[C@@H](Cl)O[C@@](C)(N)[C@@H](C)S | C=C[C@](C)(N)O[C@H](Cl)PC.S | 299 ± 4 | 97 ± 3
CCC(Cl)C1(S)CNC1 | CCC(Cl)C1=CNC1.S | 331 ± 9 | 97 ± 3
C=C(S)C(C)OC | C=C=C(C)OC.S | 388 ± 2 | 138 ± 2